Addition, calculated (gas phase, no zero-point energy; relative to separate molecules; closed-shell steps only)

reaction energy, barrier in eV
C=P.NCC1C=CCC1>>CPC1C=C(CN)CC1  -1.34 ± 0.03  0.92 ± 0.03
Br.C1=CC(c2ccco2)CC1>>Br[C@@]1([C@@H]2C=CCC2)CC=CO1  -0.21 ± 0.03  1.06 ± 0.03
C=CO.FCC1C=CCC1>>O=CC[C@@H]1CC[C@H](CF)C1  -1.32 ± 0.03  1.30 ± 0.03
Br.C1=CC(c2ccccc2)CC1>>Br[C@@H]1CCC[C@H]1c1ccccc1  -0.86 ± 0.04  1.31 ± 0.04
Br.C1=CC(c2ccco2)CC1>>Br[C@@H]1CCC[C@@H]1c1ccco1  -0.88 ± 0.03  1.33 ± 0.03
CCC1=NC1Br.N/C(C=O)=C\S>>CC[C@@]1(S/C=C(\N)C=O)N[C@H]1Br  -1.08 ± 0.04  1.35 ± 0.04
Br.OB(O)C1C=CCC1>>OB(O)[C@@H]1CC[C@@H](Br)C1  -0.79 ± 0.03  1.50 ± 0.03
CC(=O)OC1C=CCC1.Cl>>CC(=O)O[C@@H]1CC[C@H](Cl)C1  -0.78 ± 0.03  1.56 ± 0.03
C#N.CC(=O)OC1C=CCC1>>CC(=O)O[C@@H]1CC=C[C@H]1C=N  -0.39 ± 0.03  1.61 ± 0.03
C1=CCC=C1.O=C(O)C1C=CCC1>>O=C(O)[C@@]1([C@@H]2C=CCC2)C=CCC1  -0.87 ± 0.02  1.68 ± 0.02
CC(=O)OC1C=CCC1.Cl>>CC(=O)O[C@@H]1CCC[C@H]1Cl  -0.78 ± 0.03  1.72 ± 0.03
C=CN(C)C.OCC1C=CCC1>>C[C@@H]([C@@H]1C=C(CO)CC1)N(C)C  -0.85 ± 0.04  1.73 ± 0.04
C#N.C1=C[C@@H]([C@H]2CO2)CC1>>C=N[C@@H]1C=C([C@H]2CO2)CC1  -0.14 ± 0.03  1.86 ± 0.03
F.OC1C=CCC1>>O[C@@H]1CC[C@@H](F)C1  -0.63 ± 0.02  1.88 ± 0.02
CC1C=CCC1.S>>C[C@@H]1CCC[C@@H]1S  -0.82 ± 0.02  1.88 ± 0.02
C1=CC(c2ccncc2)CC1.F>>F[C@@H]1CC[C@H](c2ccncc2)C1  -0.60 ± 0.04  1.90 ± 0.04
C1=C[C@@H]([C@@H]2CO2)CC1.S>>S[C@@H]1CC[C@H]([C@@H]2CO2)C1  -0.83 ± 0.03  1.94 ± 0.03
C1=CCCC1.[N-]=[N+]=N>>N=[N+]([NH-])C1C=CCC1  0.22 ± 0.03  2.04 ± 0.02
C1=C[SiH2]1.CNNC=N>>CNN(C=N)C1C[SiH2]1  -0.96 ± 0.03  2.05 ± 0.03
C=COC.FC(F)(F)C1C=CCC1>>COCC[C@@H]1C=CC[C@@H]1C(F)(F)F  -0.78 ± 0.04  2.05 ± 0.04
C#CC1C=CCC1.C=CO>>C#C[C@@H]1CCC[C@H]1OC=C  -0.66 ± 0.02  2.17 ± 0.02
CN(C)C.[SiH3]C1C=CCC1>>CN(C)C[C@@H]1CCC[C@@H]1[SiH3]  -1.04 ± 0.03  2.56 ± 0.03
C=C(N)OCO.C=C(O)C(=O)S>>C=C(NC/C(O)=C(/O)S)OCO  0.10 ± 0.04  2.58 ± 0.04
C1=CCCC1.CN=[N+]=[N-]>>CN[N+](=[N-])C1CC=CC1  0.62 ± 0.03  3.26 ± 0.03
CC(C)C1C=CCC1.CCO>>CC(C)[C@@H]1CC[C@@H]([C@@H](C)O)C1  -1.03 ± 0.02  3.81 ± 0.02